Calculated reactions, lowest barriers found (gas phase, electronic energies; closed-shell steps only)

# O=Cc1ccc(S)s1
  O=CC1=CCC(=S)S1   barrier 55.6 ± 0.6 kcal/mol, reaction energy 9.9 ± 0.6 kcal/mol
  O=CC(=S)/C=C\C=S   barrier 57.4 ± 2.1 kcal/mol, reaction energy 36.7 ± 0.6 kcal/mol
  O=C/C(S)=C/C=C=S   barrier 61.5 ± 0.6 kcal/mol, reaction energy 30.5 ± 0.6 kcal/mol

# CS(=O)c1ccc(C(F)(F)F)s1
  [CH2-][S+](O)c1ccc(C(F)(F)F)s1   barrier 51.5 ± 0.8 kcal/mol, reaction energy 27.3 ± 0.8 kcal/mol  ([1,3] hydrogen shift)
  C[S+]1OC2(C(F)(F)F)C=C[C-]1S2   barrier 69.5 ± 0.8 kcal/mol, reaction energy 60.2 ± 0.8 kcal/mol  (ring closure (ring of 5))
  C=S(=O)=C1CC=C(C(F)(F)F)S1   barrier 80.6 ± 0.8 kcal/mol, reaction energy 65.3 ± 0.8 kcal/mol  ([1,4] hydrogen shift)
  CSC1=CC(C=O)(C(F)(F)F)S1   barrier 106.0 ± 0.9 kcal/mol, reaction energy 11.5 ± 0.8 kcal/mol
  C[S+]1[C-]=CC(C(=S)C(F)(F)F)O1   barrier 110.9 ± 2.2 kcal/mol, reaction energy 70.9 ± 0.8 kcal/mol  (sigmatropic shift)